[3+2] cycloaddition: 17 computed examples (gas phase, electronic energies; relative to separate molecules; from a machine-learned potential)

(barrier; kJ/mol)
C#[N+][O-].Clc1ccc(C2=CC2)cc1 → Clc1ccc([C@@]23C[C@@H]2C=NO3)cc1: 37 ± 4
C=[N+](C)[O-].CC1=CC1 → CN1C[C@@H]2C[C@]2(C)O1: 32 ± 2
C#[N+][O-].CS(=O)C1=CC1 → CS(=O)C12C=NOC1C2: 20 ± 3
C#[N+][O-].FC(F)(F)OC1=CC1 → FC(F)(F)O[C@@]12C[C@@H]1C=NO2: 42 ± 3
C1=C(Cc2ccccc2)C1.C=[O+][O-] → c1ccc(C[C@@]23C[C@@H]2COO3)cc1: -14 ± 2
C1=C(c2ccco2)C1.C=[N+]=[N-] → c1coc([C@@]23CN=N[C@@H]2C3)c1: 44 ± 3
NC(=O)C1=CC1.O=[N+]([O-])O → NC(=O)[C@@]12C[C@@H]1ON(O)O2: 97 ± 3
NCC1=CC1.O=[N+]([O-])O → NC[C@@]12C[C@@H]1ON(O)O2: 89 ± 3
C#CC1=CC1.O=[O+][O-] → C#C[C@@]12C[C@@H]1OOO2: 0 ± 1
C#[N+][O-].C1=C(c2ccncc2)C1 → C1=NO[C@@]2(c3ccncc3)C[C@@H]12: 36 ± 4
C1=C(C2CC2)C1.CN=[N+]=[N-] → CN1N=N[C@@H]2C[C@@]21C1CC1: 62 ± 3
C=[N+](C)[O-].CC(=O)C1=CC1 → CC(=O)[C@@]12C[C@@H]1ON(C)C2: 9 ± 3
C=[N+](C)[O-].CC(=O)NC1=CC1 → CN1COC(C)(NC2=CC2)O1: 74 ± 3
BrC1=CC1.C=CN(C)C → C[N+]1(C)[CH-]C[C@@]2(Br)C[C@H]21: 67 ± 3
C#[N+][O-].CN(C)C1=CC1 → CN(C)[C@@]12C[C@@H]1C=NO2: 22 ± 3
Clc1ccc(C2=CC2)cc1.O=[O+][O-] → Clc1ccc([C@@]23C[C@@H]2OOO3)cc1: -1 ± 4
C=[N+](C)[O-].ClCC1=CC1 → CN1C[C@@]2(CCl)C[C@H]2O1: 22 ± 3